Calculated reaction energies (gas phase, no zero-point energy; products apart; closed-shell steps only)

C/C=C(/C)ONCO
→ CCC(C)=O.N=CO: reaction energy -184 ± 2 kJ/mol
→ CC(=O)[C@H](C)[C@@H](N)O: reaction energy -240 ± 2 kJ/mol
→ C=NO/C(C)=C\C.O: reaction energy +25 ± 2 kJ/mol

C#CC/C(=N\C)S(C)=O
→ C=NC1(S(C)=O)CC1=C: reaction energy +20 ± 3 kJ/mol
→ C#CC/C(=N\C)[S+]([CH2-])O: reaction energy +117 ± 3 kJ/mol
→ C#CC/C(=N\[CH2-])[S+](C)O: reaction energy +106 ± 3 kJ/mol
→ C=C=COSC.[C-]#[N+]C: reaction energy +104 ± 3 kJ/mol

C[C@H]1[C@H](N)C=C(C=O)N1C
→ CC1C(N)=C/C(=C/[O-])[NH+]1C: reaction energy +89 ± 3 kJ/mol
→ CC1C(=[NH2+])C/C(=C\[O-])N1C: reaction energy +174 ± 9 kJ/mol
→ Cc1ccc(C=O)n1C.N: reaction energy -61 ± 3 kJ/mol
→ C=[N+]1/C(=C\[O-])C[C@@H](N)[C@@H]1C: reaction energy +50 ± 3 kJ/mol
→ CC/C(N)=C\C(C=O)=N\C: reaction energy +37 ± 3 kJ/mol
→ C/N=C(/C=O)[C@H]1[C@@H](C)[C@@H]1N: reaction energy +80 ± 3 kJ/mol
→ CCN(C)/C(C=O)=C\C=N: reaction energy +72 ± 3 kJ/mol